Calculated reaction energies (electronic energies, gas phase; reactants and products apart; closed-shell steps only; machine-learned potential, ±3 kJ/mol)

Reactions of C/C=C(/CC)[SiH](N)F

| product | reaction energy (kJ/mol) |
|---|---|
| C/C=C/CC.N=[SiH]F | 230 |
| C/C=C/[C@@H](C)[Si@H](N)F | -2 |
| CC[C@@H]1[C@H](C)[Si@@]1(N)F | 77 |
| CCC1(CC)N[SiH]1F | 138 |
| C/C=C1/CC[Si]1(N)F.[H][H] | 125 |


Reactions of CC#CCC#N.O/C=C(/O)S

| product | reaction energy (kJ/mol) |
|---|---|
| CC#CCC(=N)C(O)C(=O)S | -111 |
| C/C=C(\CC#N)C(O)C(O)=S | -216 |
| C/C(=C\CC#N)C(O)(S)C=O | -182 |
| C/C=C(\CC#N)C(O)(S)C=O | -182 |


Reactions of C[C@H](O[C@@H](S)CP)[C@@H](C)S

| product | reaction energy (kJ/mol) |
|---|---|
| C[C@H](O)[C@@H](C)S.PCC=S | 54 |
| CC=S.CCOC(S)CP | 98 |


Reactions of C=C1C(N)=C[C@@H](O)[C@H]1CS

| product | reaction energy (kJ/mol) |
|---|---|
| C=C1[C@@H]2CS[C@@]1(N)C[C@H]2O | -16 |
| CC(=C\CS)/C(N)=C\C=O | 26 |
| C=C1[C@H](N)[C@H]2SC[C@@H]1[C@@H]2O | -24 |
| C=C1[C@H](CS)[C@H]2C[C@]1(N)O2 | 84 |
| C=C(CCS)/C(N)=C\C=O | 27 |
| CC1=C(N)C=C(O)C1CS | -15 |


Reactions of C=C/C=C(/N)Cl.COCO

| product | reaction energy (kJ/mol) |
|---|---|
| COCOC(C)/C=C(/N)Cl | -54 |
| COCOCC/C=C(/N)Cl | -43 |
| C=C[C@@H](OCOC)[C@H](N)Cl | -54 |


Reactions of CCOC(C)(OC)C(C)=N

| product | reaction energy (kJ/mol) |
|---|---|
| C=O.CCO/C(C)=C(/C)N | 83 |
| C=C(OCC)C(C)=N.CO | 86 |
| C=C(OC)C(C)=N.CCO | 86 |
| CC(=N)C(C)=O.CCOC | 34 |
| CO[C@@]1(C)OCC[C@@]1(C)N | -55 |
| C.CCOC(C)(C#N)OC | 37 |